Computed reactions, easiest found (gas phase, electronic energies; reactants and products apart; closed-shell steps only)

reaction, reaction energy, barrier (kcal/mol)
C[SiH](C)/C(O)=C(\O)Cl >> C[SiH](C)C(O)=C=O.Cl  15.6 ± 0.6  45.1 ± 0.6
C[SiH](C)/C(O)=C(\O)Cl >> C[SiH](C)C(O)C(=O)Cl  -16.0 ± 0.6  55.0 ± 0.6
C[SiH](C)/C(O)=C(\O)Cl >> C[SiH](C)O/C=C(/O)Cl  -20.1 ± 0.6  69.2 ± 0.6
ONC(S)SC1=CC1 >> ONC=S.S=C1CC1  -4.1 ± 0.6  28.2 ± 0.6
ONC(S)SC1=CC1 >> O/N=C/S.S=C1CC1  -5.2 ± 0.6  30.7 ± 0.6
ONC(S)SC1=CC1 >> ONC1S[S+]1[C-]1CC1  10.4 ± 0.6  32.1 ± 0.6
ONC(S)SC1=CC1 >> O[NH2+]C([S-])SC1=CC1  14.1 ± 0.6  33.7 ± 0.6
ONC(S)SC1=CC1 >> ONC=S.SC1=CC1  11.4 ± 0.6  35.3 ± 0.6
ONC(S)SC1=CC1 >> OC(S)NSC1=CC1  -28.1 ± 0.6  56.0 ± 0.7
ONC(S)SC1=CC1 >> N=C(S)SC1=CC1.O  -30.5 ± 0.6  60.3 ± 0.6
NCC(=S)C1=C(F)C1 >> FC12CC1=C([S-])C[NH2+]2  16.7 ± 0.6  26.5 ± 0.6
NCC(=S)C1=C(F)C1 >> NC/C(S)=C1C=C/1F  9.9 ± 0.6  46.1 ± 0.6
NCC(=S)C1=C(F)C1 >> NCC1=C2CC2(F)S1  23.6 ± 0.6  47.9 ± 0.6
NCC(=S)C1=C(F)C1 >> C=N.FC1CC1=C=S  11.4 ± 0.6  55.7 ± 0.7
NCC(=S)C1=C(F)C1 >> N[C@H]1S/C1=C1\C[C@H]1F  -9.6 ± 0.6  63.2 ± 0.6
COC(C)(C)[SiH2]C >> CO[SiH](C)C(C)C  -41.4 ± 0.5  51.9 ± 0.5
COC(C)(C)[SiH2]C >> C=C(C)[SiH2]C.CO  12.9 ± 0.5  61.5 ± 0.5
COC(C)(C)[SiH2]C >> CO.C[SiH]=C(C)C  32.6 ± 0.5  66.8 ± 0.5
COC(C)(C)[SiH2]C >> C=[O+][C-](C)C.C[SiH3]  68.6 ± 0.5  70.9 ± 0.5
COC(C)(C)[SiH2]C >> C.C[SiH-][O+]=C(C)C  22.8 ± 0.5  83.6 ± 0.5
C[BH2-][O+]1CC1[Si](C)(C)C >> CBOCC[Si](C)(C)C  -64.9 ± 0.6  36.6 ± 0.7
C[BH2-][O+]1CC1[Si](C)(C)C >> CBOC(C)[Si](C)(C)C  -62.6 ± 0.6  41.4 ± 0.7
C[BH2-][O+]1CC1[Si](C)(C)C >> C=C[Si](C)(C)C.CBO  -50.1 ± 0.6  46.6 ± 0.6
CC1=C(F)P1O.NCC=C1CC1 >> C[C@H]1P(O)[C@]1(F)C1(/C=C/N)CC1  -48.6 ± 0.8  30.0 ± 0.8
CC1=C(F)P1O.NCC=C1CC1 >> CC1=C(F)P1OC(CN)C1CC1  -27.7 ± 0.8  46.4 ± 0.8
C=C(S)CO.CSCC12N=S1N2N >> C=C(S)COC1(CSC)NSN1N  -1.7 ± 0.9  38.9 ± 0.9
FCCN1C=CC1 >> C=C/C=N/CCF  -22.2 ± 0.5  28.3 ± 0.5
FCCN1C=CC1 >> C=C/C=N\CCF  -18.6 ± 0.5  40.9 ± 0.6
FCCN1C=CC1 >> C=CN1C=CC1.F  10.6 ± 0.5  65.6 ± 0.5
FCCN1C=CC1 >> F[CH-]C[NH+]1C=CC1  70.1 ± 0.5  73.1 ± 0.5
C[C@H]1CNS[C@H](F)C1 >> CC1CC(F)[NH+]([S-])C1  14.7 ± 0.6  65.2 ± 2.1
C[C@H]1CNS[C@H](F)C1 >> C[C-]1C[NH2+]SC(F)C1  82.1 ± 0.6  83.6 ± 0.6
C[C@H]1CNS[C@H](F)C1 >> C=NSC(F)CCC  18.1 ± 0.6  112.2 ± 0.6
OCOC1=C(O)C1 >> C=C([C]O)OCO  9.8 ± 0.3  35.6 ± 0.3
OCOC1=C(O)C1 >> C=O.O=C1CC1O  -3.3 ± 0.3  37.9 ± 0.3
OCOC1=C(O)C1 >> C=O.OC1=C(O)C1  17.5 ± 0.3  51.6 ± 0.3
OCOC1=C(O)C1 >> CC(=C=O)OCO  -35.5 ± 0.3  63.2 ± 0.3
OCOC1=C(O)C1 >> C=C(C=O)OCO  -47.1 ± 0.3  65.1 ± 0.3
OCOC1=C(O)C1 >> O=C1C=C1OCO.[H][H]  9.6 ± 0.3  70.7 ± 0.3
CCC(=S)/C(OC)=C(\N)CC >> CCC(=N)/C(OC)=C(\S)CC  8.9 ± 0.8  10.6 ± 0.8
C/C=N/COCCC >> C=NCC.CCC=O  9.8 ± 0.6  46.6 ± 0.6
C/C=N/COCCC >> C/C=N/CO.C=CC  15.6 ± 0.6  71.5 ± 0.6